Substituent effects on [R]N1C=CC=CC1 (ring opening), calculated (gas phase, electronic energies; lowest routes found; machine-learned potential, ±0.6 kcal/mol)

R = difluoromethyl: FC(F)N1C=CC=CC1 → C=C/C=C\C=N\C(F)F

| R | barrier (kcal/mol) | reaction energy (kcal/mol) |
|---|---|---|
| dimethylamino | 25 | +2 |
| bromo | 26 | +6 |
| chloro | 26 | +4 |
| acetoxy | 27 | +4 |
| hydroxy | 27 | +1 |
| trifluoromethoxy | 27 | +3 |
| acetamido | 29 | +5 |
| amino | 29 | +5 |
| tert-butyl | 31 | +9 |
| propynyl | 31 | +9 |
| methylthio | 31 | +7 |
| isopropyl | 31 | +8 |
| ethynyl | 31 | +9 |
| cyano | 32 | +9 |
| 4-aminophenyl | 32 | +12 |
| 2-thienyl | 32 | +10 |
| ethyl | 33 | +12 |
| 2-oxopropyl | 33 | +10 |
| methyl | 34 | +12 |
| carboxymethyl | 34 | +11 |
| trimethylsilyl | 34 | +15 |
| silyl | 34 | +15 |
| cyclobutyl | 34 | +10 |
| cyanomethyl | 34 | +11 |
| hydroxymethyl | 34 | +12 |
| 4-(trifluoromethyl)phenyl | 34 | +13 |
| 2-hydroxyethyl | 35 | +11 |
| trifluoromethyl | 35 | +12 |
| difluoromethyl | 35 | +12 |
| 4-pyridyl | 35 | +13 |
| dimethylphosphino | 35 | +13 |
| aminomethyl | 35 | +12 |
| isopropenyl | 36 | +12 |
| vinyl | 36 | +13 |
| methoxymethyl | 37 | +12 |
| chloromethyl | 37 | +15 |
| methoxycarbonyl | 39 | +19 |
| carboxy | 39 | +20 |
| dihydroxyboryl | 41 | +18 |
| acetyl | 42 | +20 |
| formyl | 42 | +23 |